Easiest reactions found, calculated (electronic energies, gas phase; relative to separate molecules; products apart, ions in contact; closed-shell steps only; ±3 kJ/mol)

C#CC.CON1CC1O
1. C=C(C)OC1CN1OC; activation energy 213 kJ/mol   reaction energy -137 kJ/mol  (addition)
2. C/C=C/OC1CN1OC; activation energy 233 kJ/mol   reaction energy -115 kJ/mol  (addition)
3. CON1CC1/C=C(/C)O; activation energy 360 kJ/mol   reaction energy -194 kJ/mol

CC1=C(C)C(C)(F)N(C)C1
1. CC1=C(C)[N+](C)=CC1C.[F-]; activation energy 273 kJ/mol   reaction energy 161 kJ/mol  (loss of fluoride)
2. C.Cc1cn(C)c(F)c1C; activation energy 312 kJ/mol   reaction energy 43 kJ/mol  (loss of methane)
3. C[C@H]1CN(C)[C@]2(F)C[C@]12C; activation energy 390 kJ/mol   reaction energy 83 kJ/mol
4. [CH2-]C1=C(C)C[NH+](C)C1(C)F; activation energy 418 kJ/mol   reaction energy 270 kJ/mol  ([1,4] hydrogen shift)

CC/C(N)=C1/C(NN)=CC1F
1. CCC(N)=C=C(/C=C/F)NN; activation energy 170 kJ/mol   reaction energy 63 kJ/mol  (ring opening)
2. CC/C(N)=C1/[C-]([NH+]=N)CC1F; activation energy 208 kJ/mol   reaction energy 22 kJ/mol  ([1,4] hydrogen shift)
3. C/C=C(/N)C1=CC=C1NN.F; activation energy 244 kJ/mol   reaction energy 196 kJ/mol  (loss of hydrogen fluoride)
4. CCC(=N)C1=C(NN)CC1F; activation energy 248 kJ/mol   reaction energy -40 kJ/mol  ([1,5] hydrogen shift)
5. CCC(=N)[C@H]1C(NN)=C[C@@H]1F; activation energy 324 kJ/mol   reaction energy -14 kJ/mol
6. CCC(=N)[C@]12[C@H]([C@@H]1F)[C@@H]2NN; activation energy 360 kJ/mol   reaction energy 83 kJ/mol